Calculated relative energies of isomers, kJ/mol (gas phase, electronic energies; best shapes found; from a machine-learned potential, ±2 kJ/mol)

NC[Si@@H]1NCP2C[C@H]12  0
PCN[SiH]1C=CNC1  34
NC[Si@@H]1C=C[C@H](P)N1  36
C=C1NC[SiH]1NCP  129
C#C[SiH](CN)NCP  146
NC[Si]1(NCP)C=C1  170

---

CC1=NCCC(=N)C1  0
N=C1C=CCNCC1  58
C=C1CCN=CCN1  80
CC1CN1CCC#N  86
NC1=CCN2CC2C1  103
N=C1CCN2CC2C1  104
C=C(N)CCN1C=C1  357

---

N#CO[C@@H]1N[C@@H]1C=O  0
N=C/C=C/ON=C=O  62
O=C=NO[C@@H]1[C@@H]2N[C@@H]21  238

---

CC1CN(C)C1=O  0
C=NCC(C)C=O  70
CNCC(C)=C=O  91
CC1=C(O)N(C)C1  140